Computed reactant, transition state and product (gas phase, electronic energies; ±0.6 kcal/mol)

CC(Cl)(CO)CNO → C/C(=C\NO)CO.Cl (loss of hydrogen chloride)

18
reactant, positions in Å
C 0.8 -0.3 1.4
C 0.6 -0.2 -0.1
Cl 1.5 -1.6 -0.9
C 1.4 1.1 -0.7
O 0.8 2.3 -0.1
C -0.8 -0.2 -0.6
N -1.6 -1.3 -0.0
O -2.9 -1.2 -0.6
H 0.2 0.5 1.9
H 1.8 -0.2 1.7
H 0.4 -1.3 1.7
H 2.4 1.0 -0.5
H 1.2 1.1 -1.7
H 1.2 2.4 0.7
H -1.2 0.8 -0.4
H -0.8 -0.3 -1.7
H -1.7 -1.1 0.9
H -3.0 -2.0 -1.0

18
transition state, 53 kcal/mol above the reactant
C 0.8 -0.6 1.3
C 0.4 0.1 0.1
Cl 1.4 -1.6 -1.7
C 1.3 1.2 -0.5
O 1.0 2.3 0.4
C -0.9 0.0 -0.5
N -1.9 -0.8 0.2
O -2.8 -1.2 -0.8
H 0.5 -0.1 2.1
H 1.9 -0.8 1.3
H 0.3 -1.6 1.3
H 2.3 0.9 -0.4
H 1.0 1.4 -1.5
H 1.6 2.4 1.1
H -1.2 0.8 -1.1
H -0.3 -0.7 -1.2
H -2.4 -0.2 0.8
H -2.7 -2.2 -0.8

18
product, 14 kcal/mol relative to the reactant
C 0.6 -0.3 1.4
C 0.2 0.3 0.1
Cl 1.6 -2.5 -1.5
C 1.1 1.4 -0.4
O 1.2 2.5 0.5
C -0.9 0.0 -0.5
N -1.8 -1.0 -0.2
O -3.0 -0.8 -0.8
H 0.3 0.3 2.3
H 1.7 -0.4 1.5
H 0.2 -1.3 1.5
H 2.1 1.0 -0.6
H 0.7 1.8 -1.3
H 1.8 2.3 1.2
H -1.2 0.5 -1.5
H 0.8 -1.5 -1.1
H -2.0 -1.0 0.8
H -3.1 -1.7 -1.3

Changing bonds at start, saddle and product (Å; atoms numbered as listed): C2-Cl3 1.80, 2.65, 3.50; C6-H16 1.09, 1.22, 2.36; Cl3-H16 2.78, 1.89, 1.29